Computed reactions, easiest found (gas phase, electronic energies; reactants and products apart; from a machine-learned potential, ±3 kJ/mol)

C/N=C/CC#N.[N-]=[N+]=N
→ C/N=C/CC(=N)N=[N+]=[N-]: ΔE = -40 kJ/mol, barrier 93 kJ/mol  (addition)
→ C/N=C/Cc1nnn[nH]1: ΔE = -117 kJ/mol, barrier 112 kJ/mol  ([3+2] cycloaddition)
→ C/N=C/Cc1nn[nH]n1: ΔE = -105 kJ/mol, barrier 142 kJ/mol  ([3+2] cycloaddition)
→ C/[N+]([NH-])=C/CC#N.N#N: ΔE = -135 kJ/mol, barrier 143 kJ/mol  (substitution at nitrogen)